Calculated relative energies of isomers, kcal/mol (gas phase, no zero-point energy; best shapes found; machine-learned potential, ±0.6 kcal/mol)

isomer,energy
C=C1C(=S)[C@@H](S)C[C@H]1O,0.0
C=C1C(=S)[C@@H](S)C[C@@H]1O,0.0
C=C[C@@]1(S)S[C@@H]1/C=C/O,18.9
C=C1C(=S)[C@@H](S)[C@H]1CO,21.7
C=C[C@@]1(S)[C@H](C=O)[C@@H]1S,23.6
C=C=C(S)C(S)/C=C/O,33.9
CC1=C(C(S)/C=C/O)S1,43.6

isomer,energy
C=NN(SC)/C(N)=N/C(C)=O,0.0
C=NN(SC)C(=N)/N=C(/C)O,7.7
C=NN(SC)/C(N)=N/C(=C)O,22.6
C=NN(SC)/C(N)=[NH+]/C(=C)[O-],30.6